Calculated reactions, lowest barriers found (electronic energies, gas phase; reactants and products apart)

CC1=NS1.CNC(=O)NF

| product | barrier (kcal/mol) | reaction energy (kcal/mol) | kind |
|---|---|---|---|
| C/N=C(/NF)OC1(C)NS1 | 44.6 ± 0.7 | 5.0 ± 0.7 | addition |

CCC(C)N=C1OOO1.COCC1OP1

| product | barrier (kcal/mol) | reaction energy (kcal/mol) | kind |
|---|---|---|---|
| CCC(C)N=C=O.COCC1O[PH]12OO2 | 12.3 ± 1.1 | -97.2 ± 1.1 |  |

CC[C@@H]1[C@@H]2C[C@]2(O)P1C

| product | barrier (kcal/mol) | reaction energy (kcal/mol) | kind |
|---|---|---|---|
| CC/C=C\C/C(O)=P/C | 31.3 ± 0.7 | -6.9 ± 0.6 |  |
| CC/C=C\CC(=O)PC | 62.1 ± 0.6 | -14.1 ± 0.6 |  |
| CCC1CCC(=O)P1C | 62.2 ± 2.1 | -36.2 ± 0.6 |  |
| CC[C@@H]1[C@H](C)C(=O)P1C | 68.0 ± 0.6 | -22.7 ± 0.6 |  |
| CC[C@@H](PC)[C@@H]1CC1=O | 75.7 ± 0.6 | 9.1 ± 0.6 |  |

C=CC(/C=C/C)CO

| product | barrier (kcal/mol) | reaction energy (kcal/mol) | kind |
|---|---|---|---|
| C/C=C/C=C/C.C=O | 41.7 ± 0.3 | 13.5 ± 0.3 | loss of formaldehyde |
| C=C/C=C/CC.C=O | 43.9 ± 0.3 | 16.2 ± 0.3 | loss of formaldehyde |
| C=C[C@@H]1[C@@H](C)[C@@H]1CO | 67.9 ± 0.3 | 6.8 ± 0.3 |  |
| C#CC.C/C=C/CO | 71.3 ± 0.3 | 34.4 ± 0.3 |  |
| C=C[C@@H]1CO[C@H]1CC | 71.4 ± 0.3 | 7.6 ± 0.3 |  |
| C/C=C/C1CCOC1 | 76.0 ± 0.3 | -8.7 ± 0.3 |  |
| C=CC/C=C/C.C=O | 91.8 ± 0.3 | 20.2 ± 0.3 | loss of formaldehyde |